Calculated reactions, lowest barriers found (electronic energies, gas phase; products apart; from a machine-learned potential)

reactant: C=CC1CCC1=O
product: C=C.C=CC=C=O
barrier: 45.3 ± 0.3 kcal/mol
reaction energy: +24.9 ± 0.3 kcal/mol

reactant: C=CC1CCC1=O
product: C=C=O.C=CC=C
barrier: 51.7 ± 0.3 kcal/mol
reaction energy: +21.3 ± 0.3 kcal/mol

reactant: C=CC1CCC1=O
product: C=CC(=O)/C=C\C
barrier: 60.5 ± 2.0 kcal/mol
reaction energy: -4.3 ± 0.3 kcal/mol

reactant: C=CC1CCC1=O
product: C/C=C\CC=C=O
barrier: 61.1 ± 0.5 kcal/mol
reaction energy: +1.8 ± 0.3 kcal/mol

reactant: C=CC1CCC1=O
product: C=CC1=C(O)CC1
barrier: 74.2 ± 0.3 kcal/mol
reaction energy: +8.2 ± 0.3 kcal/mol

reactant: C=CC1CCC1=O
product: C=CC1CC=C1O
barrier: 81.0 ± 0.3 kcal/mol
reaction energy: +14.2 ± 0.3 kcal/mol

reactant: NCC1CCC1=O
product: C=N.OC1=CCC1
barrier: 48.6 ± 0.5 kcal/mol
reaction energy: +38.9 ± 0.5 kcal/mol

reactant: NCC1CCC1=O
product: C=C=O.C=CCN
barrier: 52.0 ± 0.5 kcal/mol
reaction energy: +27.1 ± 0.5 kcal/mol

reactant: NCC1CCC1=O
product: C=C.NCC=C=O
barrier: 53.2 ± 0.5 kcal/mol
reaction energy: +29.7 ± 0.5 kcal/mol

reactant: NCC1CCC1=O
product: C=CCCC(N)=O
barrier: 53.2 ± 0.5 kcal/mol
reaction energy: -19.6 ± 0.5 kcal/mol

reactant: NCC1CCC1=O
product: NCC1(C=O)CC1
barrier: 75.8 ± 0.5 kcal/mol
reaction energy: +5.0 ± 0.5 kcal/mol

reactant: NCC1CCC1=O
product: CCC1CNC1=O
barrier: 75.8 ± 0.5 kcal/mol
reaction energy: -14.0 ± 0.5 kcal/mol

reactant: NCC1CCC1=O
product: NC[C@H]1C[C@H]1C=O
barrier: 81.4 ± 0.5 kcal/mol
reaction energy: +7.6 ± 0.5 kcal/mol

reactant: NCC1CCC1=O
product: NCC1=C(O)CC1
barrier: 82.8 ± 0.5 kcal/mol
reaction energy: +11.2 ± 0.5 kcal/mol

reactant: NCC1CCC1=O
product: NCC1CC=C1O
barrier: 83.7 ± 0.5 kcal/mol
reaction energy: +15.5 ± 0.5 kcal/mol

reactant: CS(=O)(=O)C1CCC1=O
product: CS(=O)(=O)C1CC=C1O
barrier: 54.8 ± 0.6 kcal/mol
reaction energy: +12.2 ± 0.6 kcal/mol

reactant: CS(=O)(=O)C1CCC1=O
product: C=C.CS(=O)(=O)C=C=O
barrier: 54.9 ± 0.6 kcal/mol
reaction energy: +29.3 ± 0.6 kcal/mol

reactant: CS(=O)(=O)C1CCC1=O
product: C=C=O.C=CS(C)(=O)=O
barrier: 55.0 ± 0.6 kcal/mol
reaction energy: +28.4 ± 0.6 kcal/mol

reactant: CS(=O)(=O)C1CCC1=O
product: CS(=O)(O)=CCC=C=O
barrier: 58.1 ± 0.6 kcal/mol
reaction energy: +50.5 ± 0.6 kcal/mol

reactant: CS(=O)(=O)C1CCC1=O
product: C=S(=O)(O)C1CCC1=O
barrier: 64.2 ± 0.6 kcal/mol
reaction energy: +47.7 ± 0.7 kcal/mol

reactant: O=C1CCC1CCl
product: C=C.O=C=CCCl
barrier: 51.6 ± 0.5 kcal/mol
reaction energy: +29.3 ± 0.5 kcal/mol

reactant: O=C1CCC1CCl
product: C=C=O.C=CCCl
barrier: 54.0 ± 0.5 kcal/mol
reaction energy: +25.9 ± 0.5 kcal/mol

reactant: O=C1CCC1CCl
product: C=C1CCC1=O.Cl
barrier: 60.7 ± 0.5 kcal/mol
reaction energy: +18.2 ± 0.5 kcal/mol

reactant: O=C1CCC1CCl
product: O=C1CCC(Cl)C1
barrier: 61.1 ± 0.5 kcal/mol
reaction energy: -21.0 ± 0.5 kcal/mol

reactant: O=C1CCC1CCl
product: O=C1CCCC1Cl
barrier: 71.6 ± 0.5 kcal/mol
reaction energy: -18.0 ± 0.5 kcal/mol

reactant: O=C1CCC1CCl
product: O=CCC/C=C\Cl
barrier: 76.8 ± 0.5 kcal/mol
reaction energy: +3.2 ± 0.5 kcal/mol

reactant: O=C1CCC1CCl
product: O=C[C@H]1C[C@@H]1CCl
barrier: 79.1 ± 0.5 kcal/mol
reaction energy: +5.7 ± 0.5 kcal/mol

reactant: O=C1CCC1CCl
product: O=CCC/C=C/Cl
barrier: 79.2 ± 0.5 kcal/mol
reaction energy: +3.5 ± 0.5 kcal/mol

reactant: O=C1CCC1CCl
product: O=CC1(CCl)CC1
barrier: 80.0 ± 0.5 kcal/mol
reaction energy: +5.6 ± 0.5 kcal/mol

reactant: O=C1CCC1CCl
product: OC1=CCC1CCl
barrier: 81.9 ± 0.5 kcal/mol
reaction energy: +12.8 ± 0.5 kcal/mol

reactant: O=C1CCC1F
product: C=C.O=C=CF
barrier: 52.8 ± 0.5 kcal/mol
reaction energy: +42.1 ± 0.4 kcal/mol

reactant: O=C1CCC1F
product: C=C=O.C=CF
barrier: 56.1 ± 0.4 kcal/mol
reaction energy: +22.2 ± 0.4 kcal/mol

reactant: O=C1CCC1F
product: F.O=C1C=CC1
barrier: 68.1 ± 0.4 kcal/mol
reaction energy: +12.2 ± 0.4 kcal/mol

reactant: O=C1CCC1F
product: O=CC1(F)CC1
barrier: 71.1 ± 0.4 kcal/mol
reaction energy: +5.5 ± 0.4 kcal/mol

reactant: O=C1CCC1F
product: C=C(F)C(C)=O
barrier: 79.0 ± 0.4 kcal/mol
reaction energy: -7.8 ± 0.4 kcal/mol

reactant: O=C1CCC1F
product: OC1=C(F)CC1
barrier: 81.0 ± 0.4 kcal/mol
reaction energy: +12.2 ± 0.4 kcal/mol

reactant: O=C1CCC1F
product: OC1=CCC1F
barrier: 82.5 ± 0.4 kcal/mol
reaction energy: +11.6 ± 0.4 kcal/mol

reactant: O=C1CCC1F
product: O=C1CC1CF
barrier: 95.1 ± 0.4 kcal/mol
reaction energy: +19.4 ± 0.4 kcal/mol

reactant: N#CCC1CCC1=O
product: C=C.N#CCC=C=O
barrier: 51.8 ± 0.6 kcal/mol
reaction energy: +31.2 ± 0.6 kcal/mol

reactant: N#CCC1CCC1=O
product: C=C=O.C=CCC#N
barrier: 52.9 ± 0.6 kcal/mol
reaction energy: +25.4 ± 0.6 kcal/mol

reactant: N#CCC1CCC1=O
product: C=C=N.O=C1C=CC1
barrier: 71.8 ± 0.6 kcal/mol
reaction energy: +52.6 ± 0.6 kcal/mol

reactant: N#CCC1CCC1=O
product: N#CCC1(C=O)CC1
barrier: 77.1 ± 0.6 kcal/mol
reaction energy: +4.2 ± 0.6 kcal/mol

reactant: N#CCC1CCC1=O
product: O=C1CCC2CC2=N1
barrier: 78.6 ± 0.6 kcal/mol
reaction energy: +25.1 ± 0.6 kcal/mol

reactant: N#CCC1CCC1=O
product: N#CC[C@H]1C[C@@H]1C=O
barrier: 79.7 ± 0.6 kcal/mol
reaction energy: +5.7 ± 0.6 kcal/mol

reactant: N#CCC1CCC1=O
product: N#C/C=C\CCC=O
barrier: 80.2 ± 0.6 kcal/mol
reaction energy: +1.5 ± 0.6 kcal/mol

reactant: N#CCC1CCC1=O
product: N#CCC1=C(O)CC1
barrier: 81.3 ± 0.6 kcal/mol
reaction energy: +10.9 ± 0.6 kcal/mol

reactant: N#CCC1CCC1=O
product: N=C1CC2CC=C2O1
barrier: 83.1 ± 0.6 kcal/mol
reaction energy: +29.0 ± 0.6 kcal/mol

reactant: N#CCC1CCC1=O
product: N#CCC1CC=C1O
barrier: 83.3 ± 0.6 kcal/mol
reaction energy: +14.7 ± 0.6 kcal/mol

reactant: N#CCC1CCC1=O
product: N=C=CC1CCC1=O
barrier: 92.4 ± 0.6 kcal/mol
reaction energy: +26.6 ± 0.6 kcal/mol

reactant: N#CCC1CCC1=O
product: N=C1C[C@H]2C[C@@H]1C2=O
barrier: 95.6 ± 0.6 kcal/mol
reaction energy: +11.3 ± 0.6 kcal/mol

reactant: O=C1CCC1Oc1ccccc1
product: C=C.O=C=COc1ccccc1
barrier: 52.6 ± 0.5 kcal/mol
reaction energy: +37.9 ± 0.5 kcal/mol

reactant: O=C1CCC1Oc1ccccc1
product: O=C1C=CC=CC1OC1=CCC1
barrier: 59.4 ± 0.5 kcal/mol
reaction energy: +34.7 ± 0.5 kcal/mol

reactant: O=C1CCC1Oc1ccccc1
product: O=C1C=CC1.Oc1ccccc1
barrier: 72.6 ± 0.5 kcal/mol
reaction energy: +15.4 ± 0.5 kcal/mol

reactant: C=CCC1CCC1=O
product: C=CCOC1=CCC1
barrier: 52.5 ± 0.3 kcal/mol
reaction energy: +24.3 ± 0.3 kcal/mol

reactant: C=CCC1CCC1=O
product: C=CC.O=C1C=CC1
barrier: 56.9 ± 0.4 kcal/mol
reaction energy: +26.2 ± 0.3 kcal/mol

reactant: C=CCC1CCC1=O
product: C[C@H]1C[C@H]2CC=C2O1
barrier: 57.9 ± 0.4 kcal/mol
reaction energy: +16.8 ± 0.3 kcal/mol

reactant: C=CCC1CCC1=O
product: C1=C2OCCCC2C1
barrier: 63.5 ± 0.4 kcal/mol
reaction energy: +8.3 ± 0.3 kcal/mol

reactant: C=CCC1CCC1=O
product: C=C/C=C/CCC=O
barrier: 70.3 ± 0.3 kcal/mol
reaction energy: -1.5 ± 0.3 kcal/mol

reactant: C=CCC1CCC1=O
product: C=CCCCC=C=O
barrier: 81.7 ± 0.3 kcal/mol
reaction energy: +3.3 ± 0.3 kcal/mol